Isomers by computed energy, kJ/mol (electronic energies, gas phase; best shapes found; from a machine-learned potential, ±1.8 kJ/mol)

| isomer | energy |
|---|---|
| C=CCC#N | 0 |
| C1=CCN=C1 | 1 |
| [C-]#[N+]CC=C | 96 |
| C=CC1C=N1 | 177 |

---

| isomer | energy |
|---|---|
| O=CC[C+]1CCCC1 | 0 |
| C=[O+]C=C1CCCC1 | 60 |
| C1=C(C2C[OH+]2)CCC1 | 84 |
| C1CC[C+](C2CO2)C1 | 84 |

---

| isomer | energy |
|---|---|
| C=C1SCC1Cl | 0 |
| SCC=C=CCl | 80 |
| C#CC(Cl)CS | 80 |
| C#CC(S)CCl | 81 |
| SCC1C=C1Cl | 159 |

---

| isomer | energy |
|---|---|
| CC(=O)CC#N | 0 |
| [C-]#[N+]CC(C)=O | 97 |
| [C-]#[N+]/C=C(\C)O | 129 |
| [C-]#[N+]CC(=C)O | 146 |
| CC(=O)C1C=N1 | 170 |
| CC(=O)C1=NC1 | 179 |
| CC1C=N[C]O1 | 245 |